Easiest reactions found, calculated (gas phase, electronic energies; reactants and products apart; closed-shell steps only; machine-learned potential)

Reactant: C=C1CC1=C=C=N
Product: C=C1C(=C)C1=C=N
Barrier: 175 ± 9 kJ/mol
Reaction energy: -30 ± 2 kJ/mol

Reactant: C=C1CC1=C=C=N
Product: C=C(C)C#CC#N
Barrier: 234 ± 2 kJ/mol
Reaction energy: -226 ± 2 kJ/mol

Reactant: C=C1CC1=C=C=N
Product: C=C=C1C#CNC1
Barrier: 310 ± 2 kJ/mol
Reaction energy: 194 ± 2 kJ/mol

Reactant: CC#CC#C[C@@H]1C[C@H]1Cl
Product: CC#CC#C/C=C/CCl
Barrier: 261 ± 9 kJ/mol
Reaction energy: -40 ± 3 kJ/mol

Reactant: CC#CC#C[C@@H]1C[C@H]1Cl
Product: C=C(Cl)CC#CC#CC
Barrier: 271 ± 9 kJ/mol
Reaction energy: -28 ± 3 kJ/mol

Reactant: CCOC1=C(F)N1N=S
Product: CCOc1snnc1F
Barrier: 7 ± 3 kJ/mol
Reaction energy: -428 ± 3 kJ/mol

Reactant: CCOC1=C(F)N1N=S
Product: CCOC1=NC1(F)N=S
Barrier: 66 ± 10 kJ/mol
Reaction energy: -250 ± 9 kJ/mol

Reactant: CC1[BH-]2C=[N+]21
Product: B=C/N=C/C
Barrier: 104 ± 2 kJ/mol
Reaction energy: 82 ± 1 kJ/mol

Reactant: CC1[BH-]2C=[N+]21
Product: B/C=N\C=C
Barrier: 117 ± 1 kJ/mol
Reaction energy: 12 ± 1 kJ/mol

Reactant: CC1[BH-]2C=[N+]21
Product: BC(C)[N+]#[C-]
Barrier: 242 ± 1 kJ/mol
Reaction energy: 5 ± 1 kJ/mol

Reactant: CC1[BH-]2C=[N+]21
Product: CC1B2CN21
Barrier: 290 ± 1 kJ/mol
Reaction energy: 103 ± 2 kJ/mol

Reactant: N/C=N\OC=O.O=C1PC1F
Product: N=CN(OC=O)[C@@]1(O)P[C@@H]1F
Barrier: 150 ± 3 kJ/mol
Reaction energy: -59 ± 3 kJ/mol

Reactant: CCC1=C(Cl)ON1
Product: CCC(=N)C(=O)Cl
Barrier: 70 ± 2 kJ/mol
Reaction energy: -294 ± 2 kJ/mol

Reactant: CCC1=C(Cl)ON1
Product: CCC1(Cl)[C]ON1
Barrier: 234 ± 2 kJ/mol
Reaction energy: 149 ± 2 kJ/mol

Reactant: C[SiH2]C1CO1.FC1=CC(F)P1
Product: C[Si@@H]([C@H]1[C@H](F)P[C@@H]1F)[C@H]1CO1
Barrier: 210 ± 3 kJ/mol
Reaction energy: -133 ± 3 kJ/mol

Reactant: C[SiH2]C1CO1.FC1=CC(F)P1
Product: C[Si@@H](F)[C@H]1CO1.FC1C=CP1
Barrier: 210 ± 3 kJ/mol
Reaction energy: -223 ± 3 kJ/mol

Reactant: C[SiH2]C1CO1.FC1=CC(F)P1
Product: C[Si@@H]([C@@H]1CO1)[C@@]1(F)C[C@H](F)P1
Barrier: 269 ± 3 kJ/mol
Reaction energy: -135 ± 3 kJ/mol

Reactant: C#C[C@@]1(Cl)[C@H](C)C1(C)C
Product: C=C=C(Cl)C(C)C(=C)C
Barrier: 167 ± 3 kJ/mol
Reaction energy: -31 ± 3 kJ/mol

Reactant: C#C[C@@]1(Cl)[C@H](C)C1(C)C
Product: C=C=C(Cl)C(C)(C)C=C
Barrier: 240 ± 3 kJ/mol
Reaction energy: -22 ± 3 kJ/mol

Reactant: C#C[C@@]1(Cl)[C@H](C)C1(C)C
Product: CC1C(=C=CCl)C1(C)C
Barrier: 262 ± 3 kJ/mol
Reaction energy: 29 ± 3 kJ/mol

Reactant: C#C[C@@]1(Cl)[C@H](C)C1(C)C
Product: CC1C(Cl)=C=CC1(C)C
Barrier: 266 ± 9 kJ/mol
Reaction energy: 81 ± 3 kJ/mol

Reactant: C#C[C@@]1(Cl)[C@H](C)C1(C)C
Product: C#CC(Cl)C(C)(C)C=C
Barrier: 286 ± 9 kJ/mol
Reaction energy: -14 ± 3 kJ/mol

Reactant: C#C[C@@]1(Cl)[C@H](C)C1(C)C
Product: C=C1[C@@]2(C)C(C)(C)[C@@]12Cl
Barrier: 359 ± 9 kJ/mol
Reaction energy: 27 ± 3 kJ/mol

Reactant: C=NCNN=S.CC1(O)CN1F
Product: C=NC(C)=O.C=NC/N=N/S.F
Barrier: 31 ± 4 kJ/mol
Reaction energy: -225 ± 4 kJ/mol

Reactant: C[C@@]1([C@H]2CP2)CCN1
Product: C=C.CC(=N)C1CP1
Barrier: 246 ± 9 kJ/mol
Reaction energy: 42 ± 2 kJ/mol

Reactant: C[C@@]1([C@H]2CP2)CCN1
Product: C=C(C)C1CP1.C=N
Barrier: 267 ± 9 kJ/mol
Reaction energy: 69 ± 2 kJ/mol

Reactant: C[Si](N)(O)/C=[O+]/[BH2-]CC#N
Product: C[Si](N)(O)/C=[O+]/[BH2-]C=C=N
Barrier: 397 ± 3 kJ/mol
Reaction energy: 113 ± 3 kJ/mol

Reactant: CC1=CC/C(=C\N(C)N)N1C
Product: C/N=C/c1ccc(C)n1C.N
Barrier: 162 ± 9 kJ/mol
Reaction energy: -154 ± 3 kJ/mol

Reactant: CC1=CC/C(=C\N(C)N)N1C
Product: CC1=CCC(CN(C)[NH-])=[N+]1C
Barrier: 273 ± 3 kJ/mol
Reaction energy: 187 ± 9 kJ/mol